Calculated reaction energies (gas phase, electronic energies; reactants and products apart; closed-shell steps only)

product, reaction energy (kcal/mol)

# BC(C)=C=N
BNC#CC	-8.4 ± 0.4
CC1BC1=N	31.8 ± 0.4
BC(C)C#N	-11.0 ± 0.4
CBC=C=N	-12.0 ± 0.4
BC(=C)C=N	4.1 ± 0.3


# C=C[C@@H](C(=O)CO)[C@@](C)(O)S
C/C=C\C(=O)CO.CC(O)=S	3.6 ± 0.8
C=CC(C(=O)CO)C(C)=S.O	12.1 ± 0.8
C=CC(C(C)=O)C(=O)CO.S	10.4 ± 0.8
C[C@@H]1OCC(=O)[C@H]1[C@@](C)(O)S	-12.1 ± 0.8
C=CC(C(=C)O)C(=O)CO.S	19.0 ± 0.8


# CC1=C(S)SC1.CC1OOC1=O
C[C@@H]1OO[C@@]1(O)[C@]1(C)CSC1=S	-18.4 ± 0.8
CC1=C(O[C@@]2(S)SC[C@@H]2C)OO1	16.8 ± 0.8


# C#C[C@@H]1[C@H](C)[C@]1(C)N=C
C=C=CC(C)(C=C)N=C	-3.3 ± 0.6
C=C1C=N[C@]2(C)[C@H]1[C@@H]2C	-39.2 ± 0.6


# C=C1N=C(N)C(=O)CO1
Cc1nc(=[NH2+])c([O-])co1	-4.8 ± 0.6
C=C(N=C=N)OC[C]O	77.7 ± 0.6


# FC1=NOCN1.O=C(Cl)C1=NOO1
Cl.O=C(C1=NOO1)N1CON=C1F	-6.6 ± 0.9
OC(Cl)(C1=NOO1)N1OCN=C1F	-3.6 ± 0.9


# CCC1(C#N)C=CO1
CC/C(C#N)=C/C=O	-28.3 ± 0.6
C=C.N#CC1=CCO1	29.7 ± 0.6
C=C.N=C=C1C=CO1	61.5 ± 0.6
C#C.CCC(=O)C#N	16.5 ± 0.6


# CC/C(O)=C(\C)C(F)F
CCC(=O)C(C)C(F)F	-11.7 ± 0.6
CC.CC(=C=O)C(F)F	18.5 ± 0.6